Computed reactions, easiest found (gas phase, no zero-point energy; reactants and products apart)

From CN[C@@]12CS[C@@H]1CO2

| product | barrier (kcal/mol) | reaction energy (kcal/mol) |
|---|---|---|
| C=CSCC(=O)NC | 33.9 ± 0.6 | -32.5 ± 0.6 |
| C=O.CNC1=CSC1 | 38.4 ± 0.6 | 16.5 ± 0.6 |

* * *

From C#C/N=C/CO.O=NC1(Cl)CC1

| product | barrier (kcal/mol) | reaction energy (kcal/mol) |
|---|---|---|
| C#C[N-]C(CO)[N+](=O)C1(Cl)CC1 | 11.3 ± 0.9 | 6.0 ± 2.2 |

* * *

From C/C(N)=C/[C@@H]1O[Si@@H]1C

| product | barrier (kcal/mol) | reaction energy (kcal/mol) |
|---|---|---|
| CC(=N)/C=C\[SiH](C)O | 9.6 ± 0.6 | -34.7 ± 0.6 |
| CC(=N)/C=C/[SiH](C)O | 9.9 ± 0.6 | -32.4 ± 0.6 |
| C[SiH2]O/C=C/C(C)=N | 40.0 ± 0.6 | -15.7 ± 0.6 |
| C=[SiH]C(O)/C=C(/C)N | 67.6 ± 0.6 | 39.5 ± 0.6 |

* * *

From N[C@@]1(S)C[C@@H](/C(Cl)=C/O)CO1

| product | barrier (kcal/mol) | reaction energy (kcal/mol) |
|---|---|---|
| NC(=S)CC(CO)/C(Cl)=C/O | 31.5 ± 0.8 | -6.3 ± 0.8 |
| [NH3+][C@@]1([S-])C[C@@H](/C(Cl)=C/O)CO1 | 34.4 ± 0.8 | 18.9 ± 0.8 |
| N=C(S)CC(CO)/C(Cl)=C/O | 56.8 ± 0.8 | 5.2 ± 0.8 |
| Cl.NC1(S)CC(=C=CO)CO1 | 66.2 ± 0.8 | 31.8 ± 0.8 |
| N.O/C=C(\Cl)C1C=C(S)OC1 | 68.2 ± 0.8 | 16.9 ± 0.8 |